[R]C=C=C with hydroxyborane: computed barriers against R (gas phase, no zero-point energy; reactants and products apart; lowest routes found; from a machine-learned potential, ±0.5 kcal/mol)

R = trifluoromethyl: BO.C=C=CC(F)(F)F → OBC=C=CC(F)(F)F.[H][H]

| R | barrier (kcal/mol) | reaction energy (kcal/mol) |
|---|---|---|
| methylthio | 37.6 | -2.3 |
| methyl | 37.6 | -4.2 |
| bromo | 38.7 | -3.4 |
| trifluoromethyl | 41.0 | -4.3 |
| difluoromethyl | 39.0 | -4.2 |